Calculated relative energies of isomers, kcal/mol (gas phase, no zero-point energy; best shapes found; machine-learned potential)

CSC#CC(C)(C)/C=C/C=O  0.0
CSC(=C=C(C)C)C1C=CO1  24.9 ± 0.8
CSC#CC(C)(C)C1C=CO1  25.7 ± 0.8

C[C@H]1CC[C@H]1N=C=O  0.0
C/C=C/C/C=N\C=O  14.9 ± 0.6
C=CCC/C=N/C=O  16.2 ± 0.6
C=CCC/C=N\C=O  17.3 ± 0.6

COC/C(O)=C/C(=O)CCO  0.0
CO[C@H]1O[C@@H](CCO)CC1=O  1.3 ± 0.4
COC/C(O)=C\C(=O)CCO  2.0 ± 0.4
COCC(=O)CC(=O)CCO  2.5 ± 0.4
COCC(=O)/C=C(/O)CCO  8.5 ± 0.5

O=C(F)/C=C(\O)c1ccc(Cl)cc1  0.0
O=C(F)CC(=O)c1ccc(Cl)cc1  3.7 ± 0.9
O=C(/C=C(\O)F)c1ccc(Cl)cc1  8.7 ± 0.9
O=C1C=C(F)OC2CC(Cl)=CC=C12  38.2 ± 0.9
O=C1C=C(F)OC12C=CC(Cl)=CC2  42.1 ± 0.9